Loss of hydrogen: 6 computed examples (gas phase, electronic energies; relative to the pair in contact; products in contact; closed-shell steps only; from a machine-learned potential)

(reaction energy, barrier; eV)
- O=C=NCOC(F)(F)F.[BH4-] → BOCN=C=O.F[C-](F)F.[H][H]: +0.81 ± 0.03, 4.46 ± 0.09
- CN=C=O.[BH4-] → [BH2-]=O.[C-]#[N+]C.[H][H]: +0.25 ± 0.02, 3.63 ± 0.09
- O=C=NCc1ccncc1.[BH4-] → [BH2-]=NCc1ccncc1.[C-]#[O+].[H][H]: +0.47 ± 0.03, 2.89 ± 0.09
- CCN=C=O.[BH4-] → [BH2-]=NCC.[C-]#[O+].[H][H]: +0.67 ± 0.02, 2.85 ± 0.09
- O=C=NCC=O.[BH4-] → [BH2-]=O.[C-]#[N+]CC=O.[H][H]: +0.44 ± 0.02, 3.87 ± 0.09
- C=CCCN=C=O.[BH4-] → [BH2-]=NCCC=C.[C-]#[O+].[H][H]: +0.63 ± 0.02, 2.80 ± 0.09